Hydrogen shift: 6 computed examples (gas phase, electronic energies; closed-shell steps only; ±3 kJ/mol)

(barrier, reaction energy; kJ/mol)
C=C/C(F)=C1\BN=CNN1>>C=C/C(F)=C1\[BH-]=NC[NH+]=N1  309  109
C#CC1=C(CCl)C(C)CNC1>>C#C[C-]1C[NH2+]CC(C)=C1CCl  274  194
CO[C@]12CN[C@H](C1)N2>>CO[C@]12[CH-][C@H](N1)[NH2+]C2  332  295
C1=CC(C2OC[SiH2]2)=CC1>>C1=CC(C2[OH+]C[SiH-]2)=CC1  279  217
CSC1=CC(C)CN(O)C1>>CSC1=C[C-](C)C[NH+](O)C1  288  220
C=CNC1COC1>>C=CN[C-]1C[OH+]C1  369  360